Loss of carbon dioxide, calculated reaction energy (electronic energies, gas phase; products apart; closed-shell steps only; machine-learned potential, ±0.5 kcal/mol)

reaction energy in kcal/mol
O=CN(F)C(=O)O → O/C=N/F.O=C=O: -6.0
C/C(=N\O)C(Cl)(OCl)C(=O)O → CC(Cl)(NO)C(=O)Cl.O=C=O: -58.1
O=CN(F)C(=O)O → O=C=O.O=CNF: -3.4
CC(O)C(=S)C(=O)O → CC(O)C=S.O=C=O: -7.3